[R]C=CC=O with nitrone ([3+2] cycloaddition): calculated barriers against R (gas phase, electronic energies; relative to separate molecules; lowest routes found; from a machine-learned potential, ±3 kJ/mol)

R = mercapto: C=[N+](C)[O-].O=C/C=C/S → CN1C[C@@H](C=O)[C@H](S)O1

| R | barrier (kJ/mol) | reaction energy (kJ/mol) |
|---|---|---|
| cyanomethyl | 17 | -127 |
| chloromethyl | 31 | -123 |
| methoxymethyl | 39 | -118 |
| H | 39 | -117 |
| mercapto | 41 | -109 |
| 2-thienyl | 44 | -93 |
| allyl | 48 | -119 |
| dimethylamino | 48 | -95 |
| amino | 62 | -106 |